Substituent effects on [R]C=CC=O with hydrogen cyanide ([4+2] cycloaddition), calculated (gas phase, no zero-point energy; relative to separate molecules; lowest routes found; ±0.5 kcal/mol)

R = methoxy: C#N.CO/C=C/C=O → COC1C=COC=N1

barrier, kcal/mol
C#N.CC(=O)/C=C/C=O → CC(=O)C1C=COC=N1: 28.9
C#N.O=C/C=C/O → OC1C=COC=N1: 26.4
C#N.CS(=O)/C=C/C=O → CS(=O)C1C=COC=N1: 27.9
C#N.CO/C=C/C=O → COC1C=COC=N1: 25.4
C#N.O=C/C=C/[SiH3] → [SiH3]C1C=COC=N1: 29.5
C#N.O=C/C=C/F → FC1C=COC=N1: 25.8
C#N.C=CC=O → C1=COC=NC1: 27.7